Isomers, calculated energies in eV (electronic energies, gas phase; best shapes found; ±0.03 eV)

| isomer | energy |
|---|---|
| C/C(CCC=O)=C(\F)S | 0.00 |
| C/C(CCC=O)=C(/F)S | 0.00 |
| C=COC(F)(S)C(=C)C | 0.57 |